Computed reactions and their energies (gas phase, electronic energies; products apart; closed-shell steps only; machine-learned potential, ±0.5 kcal/mol)

From Nc1ccc(C(O)/C=C\C(F)F)cc1

| product | reaction energy (kcal/mol) | kind |
|---|---|---|
| Nc1ccc(C=C=CC(F)F)cc1.O | +19 | loss of water |
| F.Nc1ccc(C(O)C=C=CF)cc1 | +34 | loss of hydrogen fluoride |
| Nc1ccc(/C=C/C=C(F)F)cc1.O | +8 | loss of water |
| NC1=CC/C(=C(O)\C=C/C(F)F)C=C1 | +23 | hydrogen shift |


From CCC(O)/C=C/CO

| product | reaction energy (kcal/mol) | kind |
|---|---|---|
| C/C=C/C=C/CO.O | +8 | loss of water |
| CC[C@@H](O)C[C@@H]1CO1 | +8 |  |
| C=C=CC(O)CC.O | +22 | loss of water |
| CC/C=C/C=C/O.O | +5 | loss of water |
| C=C/C=C(/O)CC.O | +3 | loss of water |
| CC/C=C\C=C\O.O | +6 | loss of water |
| C=CCO.CCC=O | +15 |  |
| CC.O=C/C=C/CO | +11 | loss of ethane |
| C=CC(O)CC.C=O | +20 | loss of formaldehyde |